Lowest calculated barriers found (electronic energies, gas phase; products apart; closed-shell steps only)

# CCOC(Br)Br
1. CCBr.O=CBr; activation energy 59 ± 1 kcal/mol, energy change 0 ± 1 kcal/mol
2. C=C.OC(Br)Br; activation energy 64 ± 1 kcal/mol, energy change 20 ± 1 kcal/mol  (loss of ethylene)
3. CC.O=C(Br)Br; activation energy 87 ± 1 kcal/mol, energy change -1 ± 1 kcal/mol  (loss of ethane)

* * *

# CC(C)=C(O)CBr
1. C=C(O)C(C)(C)Br; activation energy 42 ± 2 kcal/mol, energy change -2 ± 1 kcal/mol  ([1,3] shift of a group)
2. CC(C)C(=O)CBr; activation energy 65 ± 1 kcal/mol, energy change -8 ± 1 kcal/mol  ([1,3] hydrogen shift)
3. CBr.CC(C)=C=O; activation energy 96 ± 1 kcal/mol, energy change 20 ± 1 kcal/mol  (loss of bromomethane)

* * *

# NOC(F)(Cl)C1CC1
1. Cl.NOC(F)=C1CC1; activation energy 47 ± 1 kcal/mol, energy change 37 ± 1 kcal/mol  (loss of hydrogen chloride)
2. NCl.O=C(F)C1CC1; activation energy 49 ± 1 kcal/mol, energy change -15 ± 1 kcal/mol
3. C=CCC(F)(Cl)ON; activation energy 72 ± 2 kcal/mol, energy change -5 ± 1 kcal/mol
4. [O-][NH2+]CC/C=C(\F)Cl; activation energy 75 ± 1 kcal/mol, energy change 21 ± 1 kcal/mol
5. C=C(C)C(F)(Cl)ON; activation energy 76 ± 2 kcal/mol, energy change -6 ± 1 kcal/mol